Calculated start, saddle point and product (gas phase, no zero-point energy; ±0.02 eV)

C#CSC(C#C)CC → CCC=C=CC=C=S ([3,3] sigmatropic shift)

Reactant (Å):
C -1.5 1.7 1.8
C -0.6 0.9 1.8
S 0.6 -0.2 2.0
C 1.2 -0.4 0.2
C 1.3 0.8 -0.5
C 1.3 1.9 -1.1
C 0.4 -1.5 -0.5
C -1.1 -1.1 -0.7
H -2.3 2.4 1.7
H 2.2 -0.8 0.4
H 1.3 2.8 -1.6
H 0.4 -2.4 0.1
H 0.9 -1.6 -1.5
H -1.6 -1.9 -1.3
H -1.6 -1.0 0.2
H -1.2 -0.2 -1.3

Transition state (Å), 0.83 eV above it:
C -0.8 2.1 1.4
C -0.5 1.0 2.0
S 0.3 -0.4 2.1
C 1.1 -0.4 0.1
C 0.9 0.9 -0.4
C 0.3 2.0 -0.3
C 0.5 -1.6 -0.6
C -1.0 -1.4 -1.0
H -1.3 3.0 1.3
H 2.1 -0.6 0.5
H 0.2 3.0 -0.7
H 0.6 -2.5 0.1
H 1.1 -1.8 -1.5
H -1.4 -2.3 -1.5
H -1.6 -1.1 -0.1
H -1.0 -0.5 -1.7

Product (Å), at -0.93 eV:
C -0.7 1.9 1.7
C -0.6 1.0 2.6
S -0.6 -0.1 3.6
C 1.3 -0.3 -0.4
C 0.7 0.7 -0.0
C 0.0 1.8 0.4
C 0.7 -1.5 -1.1
C -0.8 -1.3 -1.4
H -1.2 2.9 1.9
H 2.4 -0.4 -0.2
H -0.1 2.7 -0.3
H 0.9 -2.4 -0.6
H 1.2 -1.6 -2.1
H -1.2 -2.2 -1.9
H -1.3 -1.2 -0.4
H -1.0 -0.4 -1.9

Changing bonds at start, saddle and product (Å; atoms numbered as listed): S3–C4 1.84, 2.12, 4.51; C1–C6 4.01, 2.06, 1.47